Calculated relative energies of isomers, kJ/mol (gas phase, electronic energies; best shapes found; ±3 kJ/mol)

isomer,energy
COP(=O)([O-])OC(F)(F)CF,0
COP(=O)([O-])OCC(F)(F)F,1
[O-]P1(O)(OCC(F)(F)F)CO1,233